Isomers by computed energy, kJ/mol (gas phase, no zero-point energy; best shapes found; from a machine-learned potential)

isomer,energy
CC1=C(F)O[SiH2]C1=O,0
CC1=C(F)[SiH2]C(=O)O1,112 ± 2
C=C1C(=O)[SiH2]C1(O)F,223 ± 2
C[C@@]12O[C@]1(F)[SiH2]C2=O,261 ± 2
CC1(O)C(=O)[SiH]=C1F,291 ± 2
CC(=C=O)OC(F)=[SiH2],398 ± 2

isomer,energy
C/C(S)=C(/C=N)CS,0
C/N=C(/CS)C(C)=S,24 ± 2
C=[NH+]/C(CS)=C(/C)[S-],45 ± 2
CC(=S)C1(CS)CN1,45 ± 2
C[C@@]1(S)SC[C@@]12CN2,64 ± 2

isomer,energy
C#CCc1ccc(CC#N)[nH]1,0
C=C1CC12C=CC(CC#N)=N2,63 ± 3
C#CCC1=NC2(C=C1)CC2=N,205 ± 3

isomer,energy
NCC1(F)C=CCCO1,0
N/C=C(F)/C=C\CCO,68 ± 3
NC/C(F)=C/C=C/CO,77 ± 3
NC/C(F)=C/C1CCO1,131 ± 3

isomer,energy
COCc1ccc(SC)[nH]1,0
COCC1C=CC(SC)=N1,42 ± 3
COC[C@@H]1C=C[C@@]2(CS2)N1,85 ± 3
COCC=C=CC(=N)SC,162 ± 3

isomer,energy
O=C1NCCC=C1Cl,0
O=C1CCNC=C1Cl,36 ± 2
O=C1[C@@H](Cl)[C@H]2CCN12,165 ± 2
O=C=C(Cl)C1CCN1,215 ± 2
O=C[C@@]1(Cl)[C@@H]2CN[C@@H]21,232 ± 2
[O-]/C(Cl)=C1/C2CC[NH+]12,319 ± 2

isomer,energy
C=C[Si]1(C)C=COC1,0
C=CC(=C)[Si]1(C)CO1,16 ± 2
C=C1[C@@H]2COC[Si@]12C,150 ± 2
C=C1CCOC[Si]1=C,150 ± 2

isomer,energy
N#C/C(=C/O)C(=O)F,0
N#C/C(=C\O)C(=O)F,15 ± 2
N#C/C(C=O)=C(/O)F,37 ± 2
N#CC(C=O)C(=O)F,50 ± 2
N=C=C(C=O)C(=O)F,79 ± 2

isomer,energy
CC(=O)NC(Cl)C[S-],0
C/C([O-])=N/C(Cl)CS,39 ± 2
C=C([O-])NC(Cl)CS,129 ± 2

isomer,energy
O=[N+]([O-])C(Cl)C[S-],0
O=NOC(Cl)C[S-],5 ± 2
[O-]/[N+](O)=C(\Cl)C[S-],27 ± 2
[O-][N+]([O-])=C(Cl)CS,28 ± 2
O=NC(Cl)CS[O-],30 ± 9